Retro-[4+2] cycloaddition: 6 computed examples (gas phase, no zero-point energy; products apart; ±3 kJ/mol)

reaction energy in kJ/mol
BC1=C=CCSC1>>BC#CC=C.C=S  80
Cl[C@@]12CS[C@@H](N=N1)S2>>C=S.Clc1nncs1  62
O=NC1=C(Cl)OSCC1>>C=C(N=O)C(=O)Cl.C=S  83
ClC1=C[C@@H]2CC[C@H]1S2>>C=C.Clc1ccsc1  53
FC1(Cl)N=NCCP1Br>>C=N/N=C(\F)Cl.C=PBr  122
CNC1=CC(C)C(=O)OC1>>C=C(/C=C\C)NC.O=C=O  -3